Computed reactions, easiest found (gas phase, electronic energies; products apart, ions in contact; closed-shell steps only)

Reactions of CC(C#N)C(C)(C)CF
→ C=C(C)CF.CC=C=N: Ea = 74.2 ± 0.7 kcal/mol, ΔE = +52.2 ± 0.6 kcal/mol
→ CC(C)=CF.CC=C=N: Ea = 76.6 ± 0.6 kcal/mol, ΔE = +49.8 ± 0.6 kcal/mol
→ C[C@@H]1[C]N[C@@H](F)C1(C)C: Ea = 93.0 ± 0.7 kcal/mol, ΔE = +35.5 ± 0.6 kcal/mol
→ C[C@@H]1[C]NC[C@]1(C)CF: Ea = 95.5 ± 0.7 kcal/mol, ΔE = +40.2 ± 0.6 kcal/mol
→ C=C(C)CF.CCC#N: Ea = 102.8 ± 0.6 kcal/mol, ΔE = +24.7 ± 0.6 kcal/mol
→ CC(C)(CF)C1CC1=N: Ea = 114.5 ± 0.6 kcal/mol, ΔE = +39.1 ± 0.6 kcal/mol


Reactions of C[C@@]12O[N+](=O)C[C@]1(C)O2
→ C=C(C)OC(C)=O.N#[O+]: Ea = 27.2 ± 0.6 kcal/mol, ΔE = -29.2 ± 0.6 kcal/mol
→ CC(=O)OC(C)C=[N+]=O: Ea = 69.0 ± 0.6 kcal/mol, ΔE = -21.0 ± 0.6 kcal/mol
→ C[C@]1(O)O[C@@]1(C)C=[N+]=O: Ea = 79.9 ± 0.6 kcal/mol, ΔE = +5.1 ± 0.6 kcal/mol


Reactions of CCC1(Br)C=C(S)C1
→ C=C(S)/C=C(/Br)CC: Ea = 34.1 ± 0.6 kcal/mol, ΔE = -3.5 ± 0.6 kcal/mol
→ Br.CCC1=CC(=S)C1: Ea = 40.0 ± 0.6 kcal/mol, ΔE = +15.0 ± 0.6 kcal/mol
→ Br.CCC1=CC(S)=C1: Ea = 53.4 ± 0.6 kcal/mol, ΔE = +55.9 ± 0.6 kcal/mol
→ CCC(C)(Br)C=C=S: Ea = 68.2 ± 0.6 kcal/mol, ΔE = -4.4 ± 0.6 kcal/mol
→ CC/C(Br)=C\C(C)=S: Ea = 80.8 ± 2.1 kcal/mol, ΔE = -7.0 ± 0.6 kcal/mol


Reactions of C[C@]12C=N[C@H]1N=C2
→ Cc1cncnc1: Ea = 15.5 ± 0.5 kcal/mol, ΔE = -69.6 ± 0.5 kcal/mol
→ C#N.CC1=CN=C1: Ea = 45.3 ± 0.6 kcal/mol, ΔE = +28.8 ± 0.5 kcal/mol


Reactions of FC(F)(F)CSSCCl
→ FC(F)(F)CSCSCl: Ea = 48.2 ± 0.7 kcal/mol, ΔE = +7.1 ± 0.6 kcal/mol
→ FC(F)(F)C=S.SCCl: Ea = 70.1 ± 0.6 kcal/mol, ΔE = +35.1 ± 0.6 kcal/mol
→ FC(F)(F)CS.S=CCl: Ea = 71.7 ± 0.6 kcal/mol, ΔE = +25.5 ± 0.6 kcal/mol
→ F.FC(F)=CSSCCl: Ea = 74.3 ± 0.6 kcal/mol, ΔE = +30.9 ± 0.6 kcal/mol
→ FCC(F)(F)SSCCl: Ea = 83.8 ± 0.6 kcal/mol, ΔE = +17.0 ± 0.6 kcal/mol


Reactions of CNO/C=C1/CCC1=S
→ CNSC1=C(C=O)CC1: Ea = 24.3 ± 0.7 kcal/mol, ΔE = -33.2 ± 0.6 kcal/mol
→ C=N.O=CC1CCC1=S: Ea = 27.6 ± 0.6 kcal/mol, ΔE = -22.9 ± 0.6 kcal/mol